Loss of hydrogen: 6 computed examples (gas phase, no zero-point energy; closed-shell steps only; machine-learned potential, ±0.6 kcal/mol)

barrier in kcal/mol
COC/C=[O+]\[B-](F)(F)F>>F[B-](F)(F)[O+]=C1COC1.[H][H]  87
COPC(=N)CO>>COPC(=N)C=O.[H][H]  97
[BH3-][OH+]CCC>>BC(C)CO.[H][H]  40
C/C(=C/N)C(C)P>>CC1=CNPC1C.[H][H]  81
C=CC(C)/C(C)=C(/Cl)[SiH2]N>>CC1=CC[SiH](N)C(Cl)=C1C.[H][H]  55
O[C@@H]1C[C@H]2O[C@@H]1[C@H](Cl)S2>>O=C1C[C@H]2O[C@@H]1[C@H](Cl)S2.[H][H]  91